c1csc(C2CN2)c1 with 5 partners: lowest calculated barriers found (gas phase, electronic energies; relative to the pair in contact; products in contact; closed-shell steps only; machine-learned potential, ±0.7 kcal/mol)

barrier and reaction energy in kcal/mol
ammonium → N.c1csc(C2C[NH2+]2)c1   0.7   -2.1
nitronium → O=[N+]1O[C@H]2C=C[C@]1([C@H]1CN1)S2   14.0   +9.6
chloride → ClCN[CH-]c1cccs1   35.6   +27.2
nitrite → [NH-]C(CON=O)c1cccs1   64.3   +33.6
bromide → BrC1CN1.[c-]1cccs1   91.3   +78.1